Calculated relative energies of isomers, eV (gas phase, no zero-point energy; best shapes found)

isomer,energy
C[C@@]1(O)CC[C@@H](CF)C1,0.00
CCC(CF)CC(C)=O,0.12 ± 0.03
CCC(/C=C(/C)O)CF,0.61 ± 0.03

isomer,energy
C#CCCC(=N)[O-],0.00
[CH-]=C1CCC(=O)N1,0.23 ± 0.02
O=C1CC[C-]=CN1,0.29 ± 0.02
[C-]#CCCC(N)=O,0.37 ± 0.02
[CH-]=C=CCC(N)=O,0.54 ± 0.02
C#CC/C=C(/N)[O-],0.63 ± 0.02
C#CC/C=C(/[NH-])O,1.28 ± 0.02

isomer,energy
CC(S)CCNC=O,0.00
C[C@@H]1CCN[C@H](O)S1,0.27 ± 0.02
CC(CCN)SC=O,0.38 ± 0.02
CC(S)CC/N=C/O,0.55 ± 0.02
CC(S)CC/N=C\O,0.70 ± 0.02
C=C[C@@H](C)S[C@H](N)O,0.96 ± 0.02

isomer,energy
N=C1C=C[C]N1,0.00
C#CN[C]C=N,2.19 ± 0.02
C#CNC1=CN1,3.00 ± 0.02

isomer,energy
NS[C@@]12CC(=O)N=C[C@]1(N)N2,0.00
NSC1(N)CC([O-])=NC1=C=[NH2+],0.73 ± 0.03
NSC1(N)CC(=O)N=C=C1N,1.07 ± 0.03
N=C1C2=N[C@@]2(O)C[C@]1(N)SN,1.92 ± 0.03

isomer,energy
COCC1CCCC1,0.00
C=C(CCC)COC,0.61 ± 0.01
CC[C@@H]1C[C@@H]1COC,0.92 ± 0.01